Addition, calculated barrier and reaction energy (gas phase, no zero-point energy; relative to separate molecules; closed-shell steps only; from a machine-learned potential)

barrier, reaction energy in kJ/mol
NOCC=C=S.OC(F)=C1CC1 → NOC/C=C(\S)C1(C(=O)F)CC1: 14 ± 4, -269 ± 4
C=C(O)C(=C)Cl.N=C=NC(=O)N1OO1 → C=C(Cl)C(=O)CC(O)(N=C=N)N1OO1: 58 ± 4, -97 ± 4
CC1=C(NP)C1.O=C1NNN1 → C[C@@H]1C[C@@]1(NP)OC1=NNN1: 77 ± 4, -89 ± 3
CC(=C=O)CF.FC1NCS1 → C/C(CF)=C(/O)N1CSC1F: 94 ± 3, -73 ± 3
CS/C=C(\C)Cl.S/C=C1/CO1 → CS[C@@H]([C@H](C)Cl)[C@]1(C=S)CO1: 104 ± 3, -138 ± 3
C=Cc1cc(=O)so1.OC/C(O)=C/S → C=C[C@@]1([C@H](S)C(=O)CO)CC(=O)SO1: 140 ± 4, -68 ± 4
CC1(C#N)NS1.S=C(Br)C1=CC1 → CC1(C(=N)C2(C(=S)Br)C=C2)NS1: 144 ± 4, -61 ± 4
C=Cc1ccno1.CCCP → C/C=C1/ON=CC1PCCC: 150 ± 9, -32 ± 3
CNN/C=N/O.O=C(Cl)SC=S → CNN/C=N/OC(O)(Cl)SC=S: 167 ± 4, -9 ± 4
N#CC1=CNS1.SC1=NC1Cl → N=C(C1=CNS1)N1C(S)=C1Cl: 187 ± 3, 114 ± 3
C=C1[C@@H](C)[C@H]1Cl.NNSCS → C[C@H]1[C@@H](Cl)[C@H]1CN(N)SCS: 188 ± 3, -130 ± 3
N#C/C(N)=C/Br.NCC1CN1S → NCC1CN1SN[C]/C(N)=C/Br: 216 ± 4, 135 ± 4
CS/C(S)=C\Cl.C[C@@H](O)[C@H](N)S → CS[C@@H](S)[C@@H](Cl)S[C@@H](N)[C@@H](C)O: 220 ± 9, -75 ± 4
O=C(Br)SNO.SC1CC=CO1 → O=C(Br)SNO[C@@H]1CO[C@H](S)C1: 238 ± 4, -66 ± 4
C=C(S)CC=N.CC(CN)SO → C[C@@](CN)(C[C@H](S)CC=N)SO: 366 ± 4, -83 ± 4